Computed reactions and their energies (electronic energies, gas phase; reactants and products apart; closed-shell steps only)

COCCOC(C)=O.O=[O+][O-]
  COC(COC(C)=O)OOO   energy change -50.9 ± 0.4 kcal/mol


COP(=O)(OC)Oc1ccc(CO)o1
  COP(=O)(OC)O[C@@H]1C=C[C@]2(CO2)O1   energy change 19.9 ± 1.0 kcal/mol


NC1(CF)CC=N1
  C=C/N=C(/N)CF   energy change -12.8 ± 0.5 kcal/mol
  C=C/N=C(\N)CF   energy change -13.9 ± 0.5 kcal/mol
  F.N=C1CC=NC1   energy change -13.2 ± 0.5 kcal/mol
  C#N.C=C(N)CF   energy change -0.1 ± 0.5 kcal/mol


C=C=C([C@@H](C)N)[C@@](C)(O)S
  C=C=C(C(C)=S)C(C)N.O   energy change 11.2 ± 0.7 kcal/mol
  C=C=C(C(C)=O)C(C)N.S   energy change 6.3 ± 0.7 kcal/mol
  CC#CC(C)(O)S.CC=N   energy change 21.3 ± 0.7 kcal/mol
  C=C=CC(C)N.CC(O)=S   energy change 10.5 ± 0.7 kcal/mol